Isomers by computed energy, kcal/mol (gas phase, no zero-point energy; best shapes found; ±0.6 kcal/mol)

C=C1CCC(=O)N1 < CC1=CCC(=O)N1 < CC1=CCC(=N)O1 < C=C=CCC(N)=O < C=C=CCC(=N)O < C=C=C/C=C(\N)O
0.0, 0.1, 16.6, 31.0, 41.2, 49.8

C=[NH+][B-](=N)CN=C=O < O=C=NCB1CNN1 < O=C1CNNB2CN21 < O=C1NCB2CNN21 < O=C=NC[BH-]1CN=[NH+]1 < C1NNB1OC1=NC1
0.0, 18.1, 18.2, 18.7, 35.9, 38.3

NC/C=C1/CCS(=O)(=O)C1 < CS(=O)(=O)CCC1=CCN1 < CS(=O)(=O)CC=C=CCN < C=S1(=O)CC=CC(CN)O1 < C=S1(=O)CC/C(=C\CN)O1 < CS(=O)(O)=CC=C=CCN < C=S(=O)(O)CC=C=CCN < C#CC(CN)OS(=C)(C)=O
0.0, 24.5, 25.2, 50.3, 50.8, 69.5, 72.9, 83.8

C[C@@]1(N)SCC[C@H]1C=O < C/C(N)=C(/C=O)CCS < CC1(N)SCC/C1=C\O < CC(=N)/C(=C\O)CCS
0.0, 3.8, 7.4, 8.9